Calculated reactions, lowest barriers found (electronic energies, gas phase; products apart; closed-shell steps only; machine-learned potential)

Reactant: COOC
Product: C=O.CO
Barrier: 40.7 ± 2.0 kcal/mol
Reaction energy: -43.4 ± 0.2 kcal/mol

Reactant: COOC
Product: C=O.C=O.[H][H]
Barrier: 43.8 ± 0.3 kcal/mol
Reaction energy: -14.2 ± 0.2 kcal/mol

Reactant: COOC
Product: C.C=[O+][O-]
Barrier: 75.8 ± 2.0 kcal/mol
Reaction energy: +39.7 ± 0.2 kcal/mol

---

Reactant: C[Si]1(C)C=NN1C(=C=O)N=O
Product: C[Si]1(C)C=NC(=O)C2=NON21
Barrier: 51.8 ± 1.0 kcal/mol
Reaction energy: -10.7 ± 0.8 kcal/mol